Computed reactions and their energies (gas phase, no zero-point energy; products apart; ±3 kJ/mol)

reactant: C=C1[C@@H](C)C[C@]1(N)OC
product: C=O.CC1=C(N)CC1C
reaction energy: 45 kJ/mol

reactant: C=C1[C@@H](C)C[C@]1(N)OC
product: C=C1C(=N)CC1C.CO
reaction energy: 63 kJ/mol

reactant: C=C1[C@@H](C)C[C@]1(N)OC
product: C=C(N)OC.C=C=CC
reaction energy: 117 kJ/mol

reactant: C=C1[C@@H](C)C[C@]1(N)OC
product: C=C(C(=N)OC)C(C)C
reaction energy: -80 kJ/mol

reactant: C=C1[C@@H](C)C[C@]1(N)OC
product: C[C@H]1C[C@]2(N)OCC[C@@H]12
reaction energy: 38 kJ/mol